Easiest reactions found, calculated (gas phase, electronic energies; reactants and products apart; machine-learned potential)

Start: COCC1CO1.F
  COCC(O)CF   Ea = 42.7 ± 0.5 kcal/mol, ΔE -26.6 ± 0.5 kcal/mol
  COCC(F)CO   Ea = 43.6 ± 0.5 kcal/mol, ΔE -25.9 ± 0.5 kcal/mol
  CO.FCC1CO1   Ea = 62.8 ± 0.5 kcal/mol, ΔE +4.8 ± 0.5 kcal/mol
Start: F.O=C(O)C1CO1
  OC(O)(F)C1CO1   Ea = 33.8 ± 0.5 kcal/mol, ΔE -1.0 ± 0.5 kcal/mol  (addition)
  O=C(O)C(F)CO   Ea = 50.2 ± 0.5 kcal/mol, ΔE -23.8 ± 0.5 kcal/mol
Start: NC(=O)C1CO1.OO
  N=C(O)C(O)COO   Ea = 28.1 ± 0.6 kcal/mol, ΔE -19.1 ± 0.6 kcal/mol
  N[C@@](O)(OO)[C@H]1CO1   Ea = 32.2 ± 0.6 kcal/mol, ΔE -1.6 ± 0.6 kcal/mol  (addition)
  O.O=C([NH2+][O-])C1CO1   Ea = 46.2 ± 0.6 kcal/mol, ΔE +8.1 ± 0.6 kcal/mol
Start: FC(F)(F)OC1CO1.S
  OC(CS)OC(F)(F)F   Ea = 50.5 ± 0.6 kcal/mol, ΔE -39.6 ± 0.6 kcal/mol
Start: NC(=O)C1CO1.S
  N.O=C(S)C1CO1   Ea = 37.0 ± 0.5 kcal/mol, ΔE +8.8 ± 0.5 kcal/mol
Start: N#CC1CO1.S
  N=C(S)C1CO1   Ea = 48.9 ± 0.4 kcal/mol, ΔE -12.0 ± 0.4 kcal/mol  (addition)
  OCC1N=C1S   Ea = 52.1 ± 0.5 kcal/mol, ΔE -0.3 ± 0.4 kcal/mol
  N#CC(O)CS   Ea = 53.8 ± 0.4 kcal/mol, ΔE -36.3 ± 0.4 kcal/mol
  N#CC(S)CO   Ea = 55.3 ± 2.1 kcal/mol, ΔE -34.6 ± 0.4 kcal/mol